Isomers by computed energy, eV (gas phase, no zero-point energy; best shapes found; machine-learned potential, ±0.02 eV)

| isomer | energy |
|---|---|
| CNC(=S)C(C)NO | 0.00 |
| CN/C(S)=C(/C)NO | 0.83 |
| C[NH2+]/C([S-])=C(/C)NO | 1.34 |

---

| isomer | energy |
|---|---|
| CC(F)C(C)(C)C#N | 0.00 |
| CC1(C)C(=N)CC1F | 0.93 |
| C[C@@H](F)[C@]1(C)CC1=N | 1.63 |
| CC1(C)[C]NCC1F | 1.75 |

---

| isomer | energy |
|---|---|
| N=CC1CNNC1=O | 0.00 |
| N=CC1CNN=C1O | 0.39 |
| N[C@@H]1[C@@H]2CN1NC2=O | 1.06 |
| O[C@@]12N=C[C@@H]1CNN2 | 1.18 |
| [NH2+]=CC1CNN=C1[O-] | 1.62 |
| N=C[C@@H]1CN2N[C@]12O | 1.96 |

---

| isomer | energy |
|---|---|
| COC(=O)C(CO)OP(=O)(O)O | 0.00 |
| COC(=O)C1COP(O)(O)(O)O1 | 0.20 |
| CO[C@@]1(O)OC[C@@H]1OP(=O)(O)O | 0.99 |
| COC(=O)C(CO)OP(=O)([O-])[OH2+] | 1.14 |
| CO/C(O)=C(\CO)OP(=O)(O)O | 1.15 |
| COC(=O)C(CO)[OH+]P(=O)([O-])O | 1.19 |